Calculated barriers (gas phase, electronic energies; closed-shell steps only)

**COC(CC#N)OC**
* CO.CO/C=C/C#N, activation energy 60.7 ± 0.6 kcal/mol
* COC.N#CCC=O, activation energy 73.7 ± 0.6 kcal/mol
* COC(C=C=N)OC, activation energy 93.1 ± 0.6 kcal/mol
* COC1CC(=N)CO1, activation energy 96.7 ± 0.6 kcal/mol
* C.COC(=O)CC#N, activation energy 98.0 ± 0.6 kcal/mol
* C/N=C1/CC(OC)O1, activation energy 101.2 ± 0.6 kcal/mol

---

**COC(C[SiH3])OC**
* C=COC.CO[SiH3], activation energy 36.3 ± 0.5 kcal/mol
* CO.CO/C=C/[SiH3], activation energy 62.9 ± 0.5 kcal/mol
* COC.O=CC[SiH3], activation energy 77.1 ± 0.5 kcal/mol
* COC1C[SiH2]CO1.[H][H], activation energy 83.7 ± 0.5 kcal/mol
* COCC([SiH3])OC, activation energy 96.9 ± 0.5 kcal/mol
* C.COC(=O)C[SiH3], activation energy 107.5 ± 0.5 kcal/mol

---

**COC(C)(Cl)OC**
* COC1(C)CO1.Cl, activation energy 53.3 ± 0.5 kcal/mol
* CCl.COC(C)=O, activation energy 60.9 ± 0.5 kcal/mol
* COC(CCl)OC, activation energy 66.6 ± 0.5 kcal/mol
* CC(=O)Cl.COC, activation energy 69.4 ± 0.5 kcal/mol
* C=C(Cl)OC.CO, activation energy 74.4 ± 0.5 kcal/mol

---

**COC(CS)(OC)P(C)C**
* CO.COC1(P(C)C)CS1, activation energy 39.4 ± 0.7 kcal/mol
* CO.CO/C(=C\S)P(C)C, activation energy 64.3 ± 0.7 kcal/mol
* COC.CP(C)C(=O)CS, activation energy 69.3 ± 0.7 kcal/mol
* C.COC1(OC)CSP1C, activation energy 74.9 ± 2.1 kcal/mol

---

**COC(C)(OC)c1cccs1**
* C=O.CO/C(C)=C1\CC=CS1, activation energy 58.3 ± 0.8 kcal/mol
* C=O.CO/C(C)=C1/CC=CS1, activation energy 59.2 ± 0.8 kcal/mol
* C=C(OC)c1cccs1.CO, activation energy 67.4 ± 0.8 kcal/mol
* C.COC(=O)Cc1cccs1, activation energy 96.8 ± 0.8 kcal/mol
* CCOC(C)(O)c1cccs1, activation energy 111.1 ± 2.1 kcal/mol

---

**COC(Cl)(CCC(C)=O)OC**
* COC(OC)C(Cl)CC(C)=O, activation energy 65.6 ± 0.8 kcal/mol
* CC(=O)CCC(=O)Cl.COC, activation energy 68.4 ± 0.8 kcal/mol
* COC(Cl)(C/C=C(/C)O)OC, activation energy 73.2 ± 0.8 kcal/mol
* C.C=O.CC(=O)CCC(=O)Cl, activation energy 86.0 ± 0.8 kcal/mol
* C.COC(Cl)(CC=C=O)OC, activation energy 90.0 ± 0.8 kcal/mol
* C=O.COC(Cl)CCC(C)=O, activation energy 94.3 ± 2.2 kcal/mol

---

**COC(C)(OC)C(C)C**
* C=C(OC)C(C)C.CO, activation energy 60.8 ± 0.4 kcal/mol
* CO.COC(C)=C(C)C, activation energy 64.0 ± 0.4 kcal/mol
* CC(=O)C(C)C.COC, activation energy 75.8 ± 0.4 kcal/mol
* C=O.COC(C)C(C)C, activation energy 92.7 ± 2.0 kcal/mol
* C.COC(OC)=C(C)C, activation energy 102.2 ± 0.4 kcal/mol

---

**COC(C)(CF)OC**
* C=C(CF)OC.CO, activation energy 67.2 ± 0.6 kcal/mol
* COCC(C)(F)OC, activation energy 67.5 ± 0.6 kcal/mol
* CO.CO/C(C)=C/F, activation energy 70.7 ± 0.6 kcal/mol
* CO.CO/C(C)=C\F, activation energy 72.1 ± 0.6 kcal/mol
* CCC(F)(OC)OC, activation energy 75.0 ± 0.6 kcal/mol
* CC(=O)CF.COC, activation energy 79.4 ± 0.6 kcal/mol
* COC1(OC)CC1.F, activation energy 93.2 ± 0.6 kcal/mol
* COC1(C)CCO1.F, activation energy 93.3 ± 0.6 kcal/mol
* C.COC(=CF)OC, activation energy 110.0 ± 0.6 kcal/mol